Partners for S/C=C\CCl: lowest computed barriers found (electronic energies, gas phase; reactants and products apart)

| partner | products | barrier (kcal/mol) | reaction energy (kcal/mol) |
|---|---|---|---|
| phosphaethene | CPC(C=S)CCl | 7.6 ± 0.5 | -31.6 ± 0.5 |
| furan | S[C@@H]1[C@H](CCl)[C@@H]2C=C[C@H]1O2 | 21.9 ± 0.7 | -12.1 ± 0.7 |
| 1-methoxybutadiene | CO/C=C\[C@@H](C)[C@@H](C=S)CCl | 22.1 ± 0.8 | -22.7 ± 0.8 |
| boron trifluoride | FB(F)[C@@H](CCl)[C@H](F)S | 33.1 ± 0.6 | +19.5 ± 0.6 |
| hydrogen sulfide | SC(S)CCCl | 46.8 ± 2.0 | -20.3 ± 0.4 |
| silane | [H][H].[SiH3]S/C=C\CCl | 50.1 ± 0.4 | -8.7 ± 0.4 |